[1,5] hydrogen shift, calculated (electronic energies, gas phase; closed-shell steps only)

(barrier, reaction energy; kJ/mol)
C/C=C/C(F)=C(/C)N | CC/C=C(/F)C(C)=N | 137 ± 2 | 0 ± 2
CCCC1=NC=CC1O | CCCC1=C(O)CC=N1 | 125 ± 3 | -23 ± 3
C=C(F)C(=S)C(CO)NSC | CSNC(C=[OH+])/C([S-])=C(\C)F | 238 ± 9 | 195 ± 3
CCCC1=NC=CC1O | CCCC1N=CC=C1O | 114 ± 3 | -32 ± 3
NC(F)CC1C=CC=C1 | NC(F)CC1=CC=CC1 | 115 ± 3 | -10 ± 3
CC=C=C(C)/C(C)=C/CC | CC#C/C(C)=C(\C)CCC | 330 ± 2 | -5 ± 2
C/C=N/C(C)=C=O | C=C/N=C(/C)C=O | 280 ± 2 | 3 ± 2
NC(N)=C/C(O)=C(/F)CO | N=C(N)/C=C(/O)C(F)CO | 99 ± 3 | -27 ± 3
C=C=C(C)C1=CNC1C | C#C/C(C)=C1\CNC1C | 204 ± 3 | 8 ± 3
CC(P)C(N)=C=C=NS | CC(P)C(=N)C#CNS | 193 ± 3 | 25 ± 3
O=C1N=CCBO1 | OC1=NC=CBO1 | 294 ± 2 | -29 ± 2
CC(F)([SiH3])C1=CC=CC1 | CC(F)([SiH3])C1C=CC=C1 | 125 ± 3 | 10 ± 3
C/C=C/C(F)=C(/C)N | C=C(N)/C(F)=C/CC | 333 ± 2 | 4 ± 2
NCC#CCOCN | NCO[CH-]C#CC[NH3+] | 255 ± 2 | 237 ± 2